Computed barriers for different R in [R]C(C=C)OC(=O)CC=O ([3,3] sigmatropic shift) (electronic energies, gas phase; lowest routes found; machine-learned potential)

R = carbamoyl: C=CC(OC(=O)CC=O)C(N)=O → NC(=O)/C=C/COC(=O)CC=O

| R | barrier (kcal/mol) | reaction energy (kcal/mol) |
|---|---|---|
| carboxy | 45.8 ± 0.5 | -3.5 ± 0.5 |
| formyl | 44.9 ± 0.5 | -3.7 ± 0.4 |
| carbamoyl | 45.3 ± 0.8 | 1.2 ± 0.8 |
| dihydroxyboryl | 43.3 ± 0.8 | -2.7 ± 0.8 |
| hydroxy | 39.5 ± 0.4 | 3.9 ± 0.4 |